O=CCCl with 7 partners: lowest calculated barriers found (electronic energies, gas phase; relative to separate molecules; ±0.02 eV)

| partner | products | barrier (eV) | reaction energy (eV) |
|---|---|---|---|
| nitrone | CN1COC(CCl)O1 | 0.21 | -0.92 |
| acetic acid | CC(=O)OC(O)CCl | 0.33 | -0.65 |
| vinyl alcohol | O=CCC(O)CCl | 0.51 | -1.20 |
| formonitrile oxide | ClCC1OC=NO1 | 0.57 | -1.62 |
| hydrazine | NNC(O)CCl | 0.99 | -0.81 |
| phosphaethene | CPO/C=C/Cl | 1.00 | -1.14 |
| ethanol | CCOC(O)CCl | 1.24 | -0.76 |